Calculated reactions and barriers (gas phase, electronic energies; closed-shell steps only; machine-learned potential)

C=[C:1]=C(N)N(C)[SH:2] → C=[CH:1]/C(N)=[N+](/C)[S-:2] ([1,4] hydrogen shift): broken S2–H3; formed C1–H3; ΔE = -98 ± 2 kJ/mol   activation energy 65 ± 2 kJ/mol

C=[C:1]=C(N(C)S)[NH2:2] → C=[CH:1]C(N(C)S)=[NH:2] ([1,3] hydrogen shift): broken N2–H3; formed C1–H3; ΔE = -101 ± 2 kJ/mol   activation energy 182 ± 2 kJ/mol

* * *

CC[C@@H:1]1[CH2:2][C@@:3]1(C)C(SC)=[O:4] → CC/[CH:1]=[CH:2]/[C:3](C)=C(/SC)[OH:4] (rearrangement): broken C1–C3, C2–H5; formed O4–H5; ΔE = +50 ± 3 kJ/mol   activation energy 292 ± 3 kJ/mol

CSC(=O)[C@:3]1(C)C[C@H:2]1[CH2:1]C → CSC(=O)[CH:3](C)C/[CH:2]=[CH:1]\C (rearrangement): broken C1–H4, C2–C3; formed C3–H4; ΔE = -11 ± 3 kJ/mol   activation energy 302 ± 9 kJ/mol

CSC([C@@:3]1(C)C[C@@H:2]1[CH2:1]C)=[O:4] → CS/C(=[C:3](/C)C/[CH:2]=[CH:1]\C)[OH:4] (rearrangement): broken C1–H5, C2–C3; formed O4–H5; ΔE = +69 ± 3 kJ/mol   activation energy 311 ± 3 kJ/mol

CSC([C@@:3]1(C)C[C@@H:2]1[CH2:1]C)=[O:4] → CS/C(=[C:3](/C)C/[CH:2]=[CH:1]/C)[OH:4] (rearrangement): broken C1–H5, C2–C3; formed O4–H5; ΔE = +64 ± 3 kJ/mol   activation energy 322 ± 3 kJ/mol

CSC(=O)[C@:3]1(C)C[C@H:2]1[CH2:1]C → CSC(=O)[CH:3](C)C/[CH:2]=[CH:1]/C (rearrangement): broken C1–H4, C2–C3; formed C3–H4; ΔE = -16 ± 3 kJ/mol   activation energy 332 ± 3 kJ/mol